Easiest calculated reactions found for NC/C=C\O, by partner (gas phase, no zero-point energy; relative to separate molecules; ±2 kJ/mol)

methanol: COC(O)CCN, barrier 225 kJ/mol, ΔE -77 kJ/mol
water: NCCC(O)O, barrier 212 kJ/mol, ΔE -75 kJ/mol
pyrrole: NC[C@@H](C=O)[C@H]1CC=CN1, barrier 156 kJ/mol, ΔE -14 kJ/mol
methanethiol: CSC(O)CCN, barrier 209 kJ/mol, ΔE -73 kJ/mol
vinyl alcohol: C[C@@H](O)[C@H](C=O)CN, barrier 102 kJ/mol, ΔE -130 kJ/mol
methyl vinyl ether: CO[C@@H](C)[C@H](C=O)CN, barrier 127 kJ/mol, ΔE -105 kJ/mol